Calculated reactions, lowest barriers found (gas phase, electronic energies; products apart; from a machine-learned potential, ±0.5 kcal/mol)

reaction, barrier, reaction energy (kcal/mol)
CC1=NC(O)SC1 -> C/C(CS)=N/C=O | 40.5 | +7.4
CC1=NC(O)SC1 -> CC(=N)CSC=O | 49.9 | +5.4
CC1=NC(O)SC1 -> CC(C=S)/N=C/O | 54.9 | +16.0
CC1=NC(O)SC1 -> CC(=C/S)/N=C\O | 59.9 | +12.5
CC1=NC(O)SC1 -> Cc1cscn1.O | 60.6 | -3.1